Calculated start, saddle point and product (electronic energies, gas phase; ±0.4 kcal/mol)

CC[C@H]1C[C@@H]1S → CCCCC=S

Start (Å)
C -1.291 0.759 -1.623
C 0.086 0.517 -1.020
C -0.000 0.151 0.438
C -0.213 -1.283 0.827
C 1.116 -0.618 1.081
S 1.545 -0.332 2.785
H -1.796 1.578 -1.111
H -1.225 1.014 -2.680
H -1.916 -0.129 -1.525
H 0.704 1.410 -1.139
H 0.592 -0.288 -1.559
H -0.478 0.882 1.077
H -0.248 -2.019 0.037
H -0.831 -1.495 1.686
H 1.937 -0.918 0.444
H 2.150 0.850 2.613

Saddle point (Å), 57.7 kcal/mol above the start
C -1.185 0.942 -1.530
C 0.171 0.636 -0.897
C -0.000 0.177 0.520
C -0.236 -1.251 0.849
C 1.176 -0.878 1.178
S 1.760 -0.681 2.881
H -1.697 1.734 -0.985
H -1.063 1.266 -2.561
H -1.824 0.060 -1.523
H 0.805 1.522 -0.929
H 0.678 -0.146 -1.465
H -0.402 0.886 1.238
H -0.353 -1.912 -0.000
H -0.855 -1.474 1.704
H 1.905 -1.102 0.409
H 1.252 0.301 1.443

Product (Å), -5.7 kcal/mol from the start
C -0.600 0.103 -1.759
C 0.383 0.806 -0.833
C -0.094 0.889 0.615
C -0.373 -0.466 1.284
C 0.835 -1.344 1.280
S 1.779 -1.638 2.558
H -1.582 0.579 -1.714
H -0.259 0.140 -2.792
H -0.729 -0.946 -1.494
H 0.552 1.823 -1.194
H 1.353 0.306 -0.876
H -1.012 1.478 0.658
H -1.180 -0.976 0.752
H -0.690 -0.303 2.312
H 1.097 -1.788 0.321
H 0.651 1.416 1.214

Bond lengths, start to saddle to product (Å; atoms in order): C3-C5 1.50, 1.71, 2.51; S6-H16 1.34, 1.81, 3.52; C3-H16 3.14, 1.56, 1.09